Isomers by computed energy, kcal/mol (gas phase, no zero-point energy; best shapes found)

| isomer | energy |
|---|---|
| CC1(SNS)CCO1 | 0.0 |
| CC(CCO)=S=NS | 7.2 ± 0.6 |
| CCO/C(C)=[S+]\N[S-] | 24.0 ± 2.1 |
| C[C-]1OCC[S+]1NS | 27.8 ± 0.6 |
| CC1([SH+]N[S-])CCO1 | 38.7 ± 0.6 |

| isomer | energy |
|---|---|
| CSC1CCCS1 | 0.0 |
| CS/C=C\CCS | 17.7 ± 0.5 |
| CSCCCC=S | 18.2 ± 0.5 |
| C/[S+]=C\CCC[S-] | 65.4 ± 2.1 |

| isomer | energy |
|---|---|
| CC[C@H](C#N)[C@H](C)O | 0.0 |
| C[C@H](O)[C@@H]1CCC1=N | 18.2 ± 0.6 |
| CC(O)C1=C(N)CC1 | 24.7 ± 0.6 |

| isomer | energy |
|---|---|
| C=C1CCCC[C@H](F)[C@]1(C)Cl | 0.0 |
| C[C@@H]1CCC=C[C@H](F)[C@]1(C)Cl | 0.5 ± 0.8 |
| C=CC[C@H](F)[C@](C)(Cl)C(=C)C | 16.8 ± 0.8 |

| isomer | energy |
|---|---|
| CC1N(C)CC(=O)C1(C)C | 0.0 |
| C=NCC(=O)C(C)(C)CC | 15.5 ± 0.7 |
| C=CN(C)CC(=O)C(C)C | 18.6 ± 0.7 |
| C=CC(C)(C)C(=O)CNC | 19.3 ± 0.7 |
| CC1=[N+](C)CC([O-])C1(C)C | 44.7 ± 0.7 |

| isomer | energy |
|---|---|
| C=C1C=C(C)C=C1C=O | 0.0 |
| C=C1CC(C)=CC1=C=O | 8.6 ± 0.4 |
| CC1=CC2=C(CC2=O)C1 | 20.4 ± 0.4 |
| C=C1C[C@H]2C[C@H]2C1=C=O | 20.7 ± 0.4 |

| isomer | energy |
|---|---|
| C[C@]1(Cl)O[C@@H]2CC[C@@]1(C)S2 | 0.0 |
| CC1=CC[C@H](S)O[C@]1(C)Cl | 11.3 ± 0.7 |
| C/C(=C/C=C/S)C(C)(O)Cl | 21.5 ± 0.7 |
| C/C(=C/CC=S)C(C)(O)Cl | 24.6 ± 0.7 |
| C=C[C@H](C)[C@@](C)(Cl)OC=S | 27.6 ± 0.7 |

| isomer | energy |
|---|---|
| O=C1C=CN=C1 | 0.0 |
| O=C=C1C=NC1 | 25.1 ± 0.5 |
| O=C1[C@@H]2C=N[C@H]12 | 50.4 ± 0.5 |

| isomer | energy |
|---|---|
| CC(C)=CC(N)(C=O)CBr | 0.0 |
| CC1(C)CC(C(=N)CBr)O1 | 4.8 ± 0.7 |
| CC1(C)OCC1C(=N)CBr | 9.3 ± 0.7 |
| CC1(C)O[C@H]2[C@@H]1[C@@]2(N)CBr | 26.3 ± 0.7 |

| isomer | energy |
|---|---|
| CCC=C=C(Br)C(C)=O | 0.0 |
| CC(=O)CCCC#CBr | 8.1 ± 0.6 |
| CC1(O)CCC=C=C1Br | 21.3 ± 0.6 |
| CC12CCCC(=C1Br)O2 | 30.2 ± 0.6 |